Calculated barriers for different R in [R]COCOC (gas phase, no zero-point energy; products apart; closed-shell steps only; lowest routes found; from a machine-learned potential)

R = cyclopropyl: COCOCC1CC1 → CC1CC1.COC=O

R,barrier / kcal/mol,reaction energy / kcal/mol
dimethylamino,58.9 ± 0.6,-7.2 ± 0.6
cyclopropyl,90.4 ± 2.0,-11.5 ± 0.3
2-hydroxyethyl,95.9 ± 2.0,-11.8 ± 0.3
4-fluorophenyl,77.5 ± 2.2,-12.4 ± 0.8
4-(trifluoromethyl)phenyl,78.2 ± 2.3,-13.0 ± 1.1
tert-butyl,85.5 ± 0.4,-14.1 ± 0.4
4-chlorophenyl,77.5 ± 2.2,-12.6 ± 0.8
phenoxy,76.2 ± 0.5,-7.3 ± 0.5
H,89.4 ± 2.0,-16.6 ± 0.2
amino,64.5 ± 0.5,-5.3 ± 0.4
methoxymethyl,90.0 ± 2.0,-13.3 ± 0.3
chloro,86.5 ± 0.5,-9.4 ± 0.4
methoxy,83.7 ± 0.3,-3.8 ± 0.3
fluoro,90.3 ± 0.5,-3.6 ± 0.4